[R]C=CN(C)C with methanol (addition): computed barriers for 6 substituents R (gas phase, electronic energies; relative to separate molecules; closed-shell steps only; lowest routes found; from a machine-learned potential, ±3 kJ/mol)

R = vinyl: C=C/C=C/N(C)C.CO → C=CC(CN(C)C)OC

| R | barrier (kJ/mol) | reaction energy (kJ/mol) |
|---|---|---|
| amino | 197 | -71 |
| acetoxy | 243 | -86 |
| allyl | 256 | -52 |
| aminomethyl | 261 | -48 |
| vinyl | 263 | -26 |
| difluoromethyl | 271 | -36 |